Ring closure (ring of 5): 5 computed examples (gas phase, electronic energies; closed-shell steps only)

(barrier, reaction energy; kcal/mol)
[NH+]#C/C([O-])=N/C(F)=C=S | N=C=C1N=C(F)C(=S)O1 | 0.6 ± 0.6 | -39.0 ± 0.6
C#CC(=S)CCC(Br)NC | C#CC1([S-])CCC(Br)[NH+]1C | 17.3 ± 0.7 | 14.0 ± 0.7
C=C=C(N)/N=C(/C)C#CCl | C=C1C(N)=NC(C)=C1[C]Cl | 18.6 ± 0.7 | -23.0 ± 0.7
C=C1CC(F)N1C#CF | FC1=[C-][N+]2=C(C1)CC2F | 33.1 ± 0.6 | 7.5 ± 0.6
C=CPC#CCOCO | OCOCC1=C=[PH]=CC1 | 60.0 ± 2.1 | 44.2 ± 2.1